Calculated barriers (electronic energies, gas phase; relative to separate molecules; closed-shell steps only; machine-learned potential)

NCC(N)=C=S.O=C1CN2ON=C12

| product | barrier (kJ/mol) | kind |
|---|---|---|
| N#CN1CC(=O)/C(=C(/N)CN)SO1 | 42 ± 4 |  |
| NC(=C=S)CNC1(O)CN2ON=C21 | 91 ± 4 | addition |
| NCC(=C=S)NC1(O)CN2ON=C21 | 121 ± 4 | addition |

* * *

CN1NC[C@H]2NC[C@@]2(C)S1

| product | barrier (kJ/mol) | kind |
|---|---|---|
| C=NNC[C@H]1NC[C@@]1(C)S | 225 ± 9 |  |
| CN1NC=CC(C)(CN)S1 | 288 ± 3 |  |
| C=C(C)SN(C)NCC=N | 290 ± 9 |  |
| C=NS[C@]1(C)CN[C@@H]1CN | 305 ± 3 |  |

* * *

C=C(C)/C=N\Cl.ONC1(F)CS1

| product | barrier (kJ/mol) | kind |
|---|---|---|
| C[C@H](/C=N\Cl)CN(O)[C@@]1(F)CS1 | 209 ± 4 | addition |

* * *

CN1CO[C@H]2[BH2-][NH2+][C@]21C

| product | barrier (kJ/mol) | kind |
|---|---|---|
| C[NH+]1COC2[BH2-]NC21C | 274 ± 3 | hydrogen shift |

* * *

CP(C)CNC(=O)C(N)CN

| product | barrier (kJ/mol) | kind |
|---|---|---|
| CP(C)CN/C(O)=C(\N)CN | 298 ± 3 | [1,3] hydrogen shift |
| CCP(C)NC(=O)C(N)CN | 397 ± 3 |  |

* * *

CC1=CSC(C)(N)C=C1

| product | barrier (kJ/mol) | kind |
|---|---|---|
| C/C(C=S)=C/C=C(\C)N | 98 ± 3 | ring opening |
| CC1=C[C@H]2C[C@@]2(N)SC1 | 294 ± 3 |  |